Computed barriers and reaction energies (electronic energies, gas phase; products apart; closed-shell steps only; ±2 kJ/mol)

CCN(C)[CH2:1]C(C)[SH:2]>>CCN(C)[C@H:1]1[C@H](C)[S:2]1.[H:3][H:4]
broken C1–H3, S2–H4; formed C1–S2, H3–H4
Ea = 265 kJ/mol, ΔE +120 kJ/mol

CCN(C)[CH2:1][CH:2](C)[SH:3]>>CCN(C)/[CH:1]=[CH:2]/C.[SH2:3]
broken C1–H4, C2–S3; formed S3–H4
Ea = 295 kJ/mol, ΔE +70 kJ/mol

CCN(C)[CH2:1][CH:2](C)[SH:3]>>CCN(C)/[CH:1]=[CH:2]\C.[SH2:3]
broken C1–H4, C2–S3; formed S3–H4
Ea = 298 kJ/mol, ΔE +87 kJ/mol

CCN(C)C[CH:1]([CH3:2])[SH:3]>>CCN(C)C[CH:1]=[CH2:2].[SH2:3]
broken C1–S3, C2–H4; formed S3–H4
Ea = 304 kJ/mol, ΔE +98 kJ/mol

CCN(C)[CH2:1][CH:2](C)[SH:3]>>CCN(C)[CH3:1].C[CH:2]=[S:3]
broken C1–C2, S3–H4; formed C1–H4
Ea = 325 kJ/mol, ΔE +100 kJ/mol

CCN(C)C[CH:1]([CH3:2])[SH:3]>>CCN(C)C[CH2:1][CH2:2][SH:3]
broken C1–S3, C2–H4; formed C1–H4, C2–S3
Ea = 384 kJ/mol, ΔE +9 kJ/mol